Hydrogen shift, calculated barrier and reaction energy (electronic energies, gas phase; closed-shell steps only)

barrier, reaction energy in kcal/mol
- CC(=O)OC(Cc1ccc(N)cc1)C(=O)[O-] → C=C([O-])OC(Cc1ccc(N)cc1)C(=O)O: 25.0 ± 1.1, +13.5 ± 1.1
- COC1=C2C(=COC2C)B1 → COC1=[BH-]C2=C1C(C)=[O+]C2: 64.4 ± 0.8, +12.6 ± 0.7
- CC(C(=O)[O-])c1ccc(F)cc1 → CC(C(=O)O)c1c[c-]c(F)cc1: 80.0 ± 0.9, +40.8 ± 0.9
- C[C@H]1C(=S)NC[C@H]1C → CC1=C([S-])[NH2+]CC1C: 80.8 ± 0.6, +31.0 ± 0.6
- CC(C(=O)[O-])c1cccs1 → CC(C(=O)O)c1c[c-]cs1: 85.3 ± 0.7, +44.7 ± 0.7
- Nc1ccc(CCC(=O)[O-])cc1 → Nc1c[c-]c(CCC(=O)O)cc1: 117.8 ± 0.8, +51.1 ± 0.8